Lowest calculated barriers found (gas phase, no zero-point energy; relative to the pair in contact; ±0.2 kcal/mol)

# N.[C-]#C

| product | barrier (kcal/mol) | reaction energy (kcal/mol) | kind |
|---|---|---|---|
| [CH-]=CN | 36.7 | +4.6 | addition |
| C=[C-]N | 61.4 | +1.8 | addition |